Computed reactant, transition state and product (electronic energies, gas phase; from a machine-learned potential, ±3 kJ/mol)

CN[C@@H](C)[C@H](F)OO → C/[NH+]=C(\C)C(O)F.[OH-] (loss of hydroxide)

Reactant (Å):
C 1.3 1.9 -0.1
N 0.8 0.6 -0.6
C -0.2 0.1 0.3
C -1.5 0.9 0.3
C -0.5 -1.3 -0.2
F -1.5 -1.9 0.6
O 0.7 -2.1 -0.1
O 0.5 -3.3 -0.8
H 0.6 2.7 -0.3
H 1.6 1.9 0.9
H 2.2 2.2 -0.7
H 1.6 -0.0 -0.6
H 0.1 -0.0 1.3
H -1.8 1.0 -0.8
H -2.3 0.4 0.9
H -1.3 1.9 0.7
H -0.8 -1.4 -1.2
H 0.1 -3.9 -0.1

Transition state (Å), 225 kJ/mol above it:
C 0.8 2.0 -1.0
N 0.4 0.6 -1.1
C -0.3 0.1 -0.0
C -1.5 0.8 0.4
C -0.2 -1.4 0.1
F -1.3 -2.0 0.5
O 0.8 -1.4 1.1
O 1.3 -3.2 1.1
H -0.0 2.6 -1.0
H 1.4 2.2 -1.9
H 1.4 2.2 -0.2
H 1.2 0.0 -1.5
H 0.6 -0.2 1.1
H -2.3 0.7 -0.3
H -1.3 1.8 0.7
H -1.9 0.3 1.3
H 0.2 -2.0 -0.8
H 0.9 -3.3 2.0

Product (Å), at +113 kJ/mol:
C 0.6 2.0 -0.9
N 0.5 0.6 -0.6
C -0.5 0.2 0.3
C -1.8 0.8 0.3
C -0.4 -1.3 0.5
F -1.2 -1.6 1.5
O 0.9 -1.7 0.9
O 2.7 -3.5 -0.5
H -0.3 2.4 -1.3
H 1.4 2.2 -1.6
H 0.9 2.6 0.0
H 1.3 0.1 -0.6
H 1.2 -1.1 1.6
H -2.3 0.7 -0.6
H -1.7 1.9 0.5
H -2.4 0.4 1.1
H -0.6 -1.9 -0.3
H 2.0 -3.0 0.0

Bond lengths, start to saddle to product (Å; atoms in order): C3-H13 1.10, 1.45, 2.49; O7-O8 1.45, 1.91, 2.89; O7-H13 2.52, 1.23, 0.96


CNC1=CC[C@]2(C)C[C@]12Br → CNC1=C(Br)CC(C)C=C1

Reactant (Å):
C 1.7 -2.3 1.0
N 0.3 -2.0 1.2
C -0.2 -1.0 0.5
C -1.4 -1.0 -0.3
C -1.7 0.4 -0.9
C -0.4 1.2 -0.5
C -0.7 2.7 -0.2
C 0.9 0.8 -1.0
C 0.4 0.4 0.4
Br 1.3 1.1 2.0
H 1.8 -2.7 -0.1
H 2.3 -1.5 1.1
H 2.0 -3.1 1.7
H -0.3 -2.8 1.2
H -2.0 -1.8 -0.5
H -1.8 0.4 -2.0
H -2.6 0.8 -0.5
H 0.3 3.2 0.1
H -1.4 2.8 0.6
H -1.0 3.2 -1.1
H 1.0 0.0 -1.7
H 1.7 1.6 -1.0

Transition state (Å), 236 kJ/mol above it:
C 1.6 -2.6 1.4
N 0.3 -2.0 1.4
C 0.1 -0.9 0.4
C -1.0 -1.0 -0.4
C -1.5 0.3 -0.9
C -0.6 1.4 -0.9
C -1.1 2.8 -1.0
C 0.8 1.1 -0.8
C 0.9 0.2 0.4
Br 2.0 0.7 1.9
H 2.0 -3.0 0.5
H 2.4 -2.0 1.9
H 1.5 -3.5 2.1
H -0.4 -2.6 1.3
H -1.6 -1.9 -0.5
H -2.4 0.3 -1.4
H -1.6 0.8 0.2
H -0.7 3.5 -0.3
H -2.2 2.9 -1.0
H -0.8 3.2 -2.0
H 1.2 0.6 -1.7
H 1.4 2.0 -0.6

Product (Å), at -31 kJ/mol:
C 1.6 -2.8 1.3
N 0.4 -2.1 1.4
C 0.1 -0.9 0.7
C -1.0 -0.9 -0.2
C -1.5 0.2 -0.8
C -0.9 1.6 -0.4
C -1.2 2.6 -1.5
C 0.6 1.4 -0.2
C 0.9 0.2 0.7
Br 2.4 0.4 1.9
H 1.9 -2.9 0.2
H 2.4 -2.3 1.8
H 1.5 -3.8 1.7
H -0.4 -2.7 1.3
H -1.5 -1.9 -0.5
H -2.4 0.2 -1.4
H -1.3 1.9 0.5
H -0.7 3.6 -1.2
H -2.2 2.7 -1.6
H -0.7 2.3 -2.5
H 1.1 1.2 -1.2
H 1.0 2.3 0.2

Bond lengths, start to saddle to product (Å; atoms in order): C5-H17 1.09, 1.19, 2.11; C6-C9 1.51, 2.35, 2.50; C6-H17 2.16, 1.54, 1.10


C=C1N[C@H]2[C@@H]1OC[C@@H]2C → C#C[C@H]1OC[C@H](C)[C@H]1N

Reactant (Å):
C 1.2 2.5 -1.9
C 0.9 1.5 -1.1
N 1.5 0.4 -0.6
C 0.5 0.1 0.5
C -0.3 -1.2 0.4
C -0.4 -2.0 1.7
C -1.6 -0.7 -0.2
O -1.4 0.4 -1.0
C -0.4 1.2 -0.3
H 0.5 3.2 -2.2
H 2.2 2.5 -2.4
H 2.5 0.5 -0.3
H 0.8 0.4 1.5
H 0.2 -1.8 -0.4
H -1.0 -2.8 1.6
H -0.8 -1.3 2.5
H 0.6 -2.3 2.0
H -2.3 -0.5 0.7
H -2.1 -1.5 -0.8
H -0.8 2.0 0.3

Transition state (Å), 350 kJ/mol above it:
C 1.1 1.5 -2.2
C 0.8 1.7 -0.9
N 1.7 0.8 -0.0
C 0.4 0.4 0.7
C -0.3 -0.8 0.1
C -0.2 -2.1 0.9
C -1.7 -0.3 -0.0
O -1.6 1.1 -0.3
C -0.4 1.6 0.1
H 0.5 1.8 -3.0
H 2.0 0.5 -1.2
H 2.3 1.3 0.5
H 0.6 0.3 1.8
H 0.1 -1.0 -0.9
H -0.7 -2.9 0.5
H -0.6 -1.9 2.0
H 0.9 -2.4 1.0
H -2.3 -0.5 0.9
H -2.2 -0.8 -0.8
H -0.5 2.4 0.8

Product (Å), at +42 kJ/mol:
C 0.4 2.2 -2.4
C 0.1 1.9 -1.3
N 1.9 0.4 0.4
C 0.5 0.4 0.7
C -0.2 -0.8 -0.0
C -0.0 -2.1 0.7
C -1.7 -0.3 -0.1
O -1.7 1.1 0.1
C -0.3 1.5 0.1
H 0.6 2.4 -3.4
H 2.4 -0.4 0.8
H 2.3 1.2 0.8
H 0.2 0.3 1.7
H 0.2 -0.9 -1.0
H -0.6 -2.9 0.2
H -0.4 -2.1 1.7
H 1.0 -2.4 0.7
H -2.3 -0.8 0.7
H -2.1 -0.6 -1.0
H -0.3 2.4 0.7

Changing bonds at start, saddle and product (Å; atoms numbered as listed): C1-H11 1.08, 1.61, 4.57; C2-N3 1.41, 1.52, 2.88; N3-H11 2.87, 1.23, 1.01